Calculated reactions, lowest barriers found (electronic energies, gas phase; relative to separate molecules)

Reactant: C=CC=C.CC(N)=O
Product: CC1(N)CC=CCO1
Barrier: 172 ± 2 kJ/mol
Reaction energy: -36 ± 2 kJ/mol

Reactant: C=CC=C.CC(N)=O
Product: C=CCCOC(C)=N
Barrier: 188 ± 2 kJ/mol
Reaction energy: -2 ± 2 kJ/mol

Reactant: C=CC=C.CC(N)=O
Product: C/C=C\CCC(N)=O
Barrier: 225 ± 9 kJ/mol
Reaction energy: -90 ± 2 kJ/mol

Reactant: C=CC=C.CC(N)=O
Product: C=C=CCC(C)(N)O
Barrier: 243 ± 2 kJ/mol
Reaction energy: +61 ± 2 kJ/mol